Computed reactions, easiest found (gas phase, electronic energies; products apart; closed-shell steps only)

C=CCC1=NCS1

| product | barrier (kcal/mol) | reaction energy (kcal/mol) |
|---|---|---|
| C=CCC(=S)N=C | 25 ± 1 | +2 ± 1 |
| C=CCC#N.C=S | 49 ± 1 | +12 ± 1 |
| C[C@H]1C[C@@]12N=CS2 | 57 ± 1 | +9 ± 1 |
| C=C/C=C1/NCS1 | 70 ± 1 | +5 ± 1 |

* * *

ClC1=NCBC1

| product | barrier (kcal/mol) | reaction energy (kcal/mol) |
|---|---|---|
| B/C=N\C(=C)Cl | 32 ± 1 | +31 ± 1 |
| B/C=C(/Cl)N=C | 46 ± 1 | +26 ± 1 |
| ClC1CBC=N1 | 59 ± 1 | +4 ± 1 |

* * *

C/C=C1/NC=C(F)C1C#CO

| product | barrier (kcal/mol) | reaction energy (kcal/mol) |
|---|---|---|
| C=C[C@]12N[C@H]1[C@@H](F)[C@H]2C#CO | 87 ± 1 | +23 ± 1 |
| C/C=C1/N=C[C@]2(F)C(O)=C[C@H]12 | 105 ± 2 | -30 ± 1 |

* * *

CCC(C)/C(C=S)=C(/N)O

| product | barrier (kcal/mol) | reaction energy (kcal/mol) |
|---|---|---|
| CCC(C)/C(=C/S)C(=N)O | 27 ± 1 | +4 ± 1 |
| C/C=C(/C=S)C(N)=O.CC | 57 ± 1 | +11 ± 1 |
| CCC(C)/C(C#N)=C/S.O | 64 ± 1 | +10 ± 1 |

* * *

CC#CC1=[O+]C=CC1CO

| product | barrier (kcal/mol) | reaction energy (kcal/mol) |
|---|---|---|
| CC#CC1=[O+]C[C@H]2OC[C@@H]12 | 74 ± 1 | +11 ± 1 |
| CC1=[O+]CC2C=COC2=C1 | 78 ± 1 | -40 ± 1 |

* * *

C=C1OCN(C)C1=O

| product | barrier (kcal/mol) | reaction energy (kcal/mol) |
|---|---|---|
| C=C1OC[N+]([CH2-])=C1O | 57 ± 1 | +53 ± 1 |
| Cc1oc[n+](C)c1[O-] | 78 ± 1 | +14 ± 1 |
| C=NCOC(=C)C=O | 89 ± 1 | +33 ± 1 |
| C#CC(=O)N(C)CO | 91 ± 1 | +29 ± 1 |
| C=CC(=O)N(C)C=O | 113 ± 1 | -6 ± 1 |